Lowest calculated barriers found (electronic energies, gas phase; relative to separate molecules)

C=COC.SC1CN1

| product | barrier (kcal/mol) | reaction energy (kcal/mol) | kind |
|---|---|---|---|
| CO[C@@H](C)S[C@H]1CN1 | 35.3 ± 0.6 | -25.0 ± 0.6 | addition |
| CO[C@@H](C)S[C@@H]1CN1 | 35.7 ± 0.6 | -23.5 ± 0.6 | addition |
| CO[C@@H](C)N1C[C@H]1S | 50.1 ± 0.6 | -22.4 ± 0.6 | addition |
| COCCSC1CN1 | 55.2 ± 2.1 | -19.6 ± 0.6 | addition |
| COCCN1CC1S | 61.7 ± 0.6 | -16.1 ± 0.6 | addition |

COC(=O)C1CN1.S

| product | barrier (kcal/mol) | reaction energy (kcal/mol) | kind |
|---|---|---|---|
| CO[C@@](O)(S)[C@@H]1CN1 | 39.7 ± 0.6 | 8.9 ± 0.6 | addition |